Calculated relative energies of isomers, kJ/mol (gas phase, no zero-point energy; best shapes found; ±3 kJ/mol)

isomer,energy
N=C(O)C(C=O)CF,0
O=C[C@@]1(CF)N[C@@H]1O,94
O=C[C@@]1(CF)N[C@H]1O,95
OC1NOC=C1CF,183

isomer,energy
C[C@@H]1[C@@H](Cl)CS[C@]1(C)O,0
CCC(Cl)CSC(C)=O,2
CC(=O)[C@H](C)[C@@H](Cl)CS,34

isomer,energy
O=C1C=CCC=C1F,0
C=C/C(F)=C1\C=CO1,249
FC1=C2CC(C=C1)O2,352
FC1=CCC2C=C1O2,366

isomer,energy
C=C1NC(=O)C(C#N)[SiH2]1,0
C=C(N=C=O)[SiH2]CC#N,31
C=C1N=C(O)C(C#N)[SiH2]1,46
C=C(N=C=O)[SiH2]C=C=N,109
C=C1[NH2+]C([O-])=C(C#N)[SiH2]1,119
C#C[SiH2]C(C#N)C(=N)O,122
O=C1C=C=NCC(=[SiH2])N1,295